Computed reactions and their energies (gas phase, no zero-point energy; products apart; machine-learned potential, ±3 kJ/mol)

reactant: C=C(C=N)O/C(Br)=C\Br
product: C=C=CNC(Br)C(=O)Br
reaction energy: -30 kJ/mol

* * *

reactant: C/C=C1\C[C@H](Br)S[C@H]1C
product: Br.C/C=C1\C=CSC1C
reaction energy: 57 kJ/mol

reactant: C/C=C1\C[C@H](Br)S[C@H]1C
product: C/C=C(\CC=S)C(C)Br
reaction energy: 68 kJ/mol

reactant: C/C=C1\C[C@H](Br)S[C@H]1C
product: C/C=C(\CC)CC(=S)Br
reaction energy: 62 kJ/mol

reactant: C/C=C1\C[C@H](Br)S[C@H]1C
product: C/C=C(\C=C\Br)C(C)S
reaction energy: 78 kJ/mol

reactant: C/C=C1\C[C@H](Br)S[C@H]1C
product: C=C1[C@H](C)[S+]([CH-]Br)[C@H]1C
reaction energy: 275 kJ/mol

* * *

reactant: N=C(CC(F)(F)F)OCCF
product: C=CF.NC(=O)CC(F)(F)F
reaction energy: 10 kJ/mol

reactant: N=C(CC(F)(F)F)OCCF
product: C=COC(=N)CC(F)(F)F.F
reaction energy: 53 kJ/mol

reactant: N=C(CC(F)(F)F)OCCF
product: N#CCC(F)(F)F.OCCF
reaction energy: 55 kJ/mol

reactant: N=C(CC(F)(F)F)OCCF
product: N/C(=C\C(F)(F)F)OCCF
reaction energy: 38 kJ/mol

reactant: N=C(CC(F)(F)F)OCCF
product: C=CF.N=C(O)CC(F)(F)F
reaction energy: 59 kJ/mol

reactant: N=C(CC(F)(F)F)OCCF
product: N=C=CC(F)(F)F.OCCF
reaction energy: 157 kJ/mol

reactant: N=C(CC(F)(F)F)OCCF
product: CC(F)(F)F.N#COCCF
reaction energy: 102 kJ/mol